Calculated start, saddle point and product (gas phase, electronic energies; machine-learned potential, ±0.3 kcal/mol)

CC(C)/C=C/C=[OH+] → C[CH+]CC/C=C\O

Reactant (Å):
C 0.308 0.267 -0.446
C 1.147 0.491 0.611
C 2.523 0.614 0.424
O 3.060 0.513 -0.746
C -1.152 0.097 -0.369
C -1.494 -1.284 -0.971
C -1.749 0.287 1.014
H 0.751 0.182 -1.435
H 0.779 0.589 1.621
H 3.182 0.800 1.267
H 4.020 0.624 -0.728
H -1.561 0.846 -1.061
H -1.118 -1.387 -1.986
H -2.575 -1.393 -0.993
H -1.081 -2.081 -0.356
H -1.403 -0.486 1.700
H -2.832 0.213 0.957
H -1.506 1.263 1.432

Transition state (Å), 30.4 kcal/mol above it:
C 0.358 0.584 -0.687
C 1.095 0.492 0.598
C 1.826 -0.580 0.908
O 1.865 -1.633 0.056
C -1.215 0.662 -0.596
C -0.839 -0.602 -1.182
C -1.823 0.708 0.781
H 0.704 1.261 -1.462
H 1.032 1.327 1.276
H 2.383 -0.657 1.830
H 2.481 -2.304 0.363
H -1.598 1.390 -1.298
H -0.875 -0.746 -2.254
H -0.781 -1.483 -0.556
H 0.640 -0.435 -1.210
H -1.405 -0.059 1.429
H -2.896 0.549 0.699
H -1.658 1.681 1.237

Product (Å), at +23.0 kcal/mol:
C 0.595 0.481 -0.749
C 1.197 0.266 0.577
C 1.765 -0.904 0.896
O 1.713 -1.937 0.033
C -1.460 0.612 -0.677
C -0.783 -0.552 -1.016
C -1.859 0.976 0.691
H 0.433 1.532 -0.983
H 1.240 1.077 1.287
H 2.268 -1.062 1.840
H 2.213 -2.686 0.367
H -1.720 1.294 -1.480
H -0.763 -0.857 -2.052
H -0.675 -1.342 -0.287
H 1.155 0.062 -1.583
H -1.395 0.340 1.438
H -2.943 0.821 0.730
H -1.686 2.030 0.901

Bond lengths, start to saddle to product (Å; atoms in order): C1–C5 1.47, 1.58, 2.06; C6–H15 1.09, 1.49, 2.11; C1–C6 2.43, 1.76, 1.74; C1–H15 2.73, 1.18, 1.09